Calculated barriers (electronic energies, gas phase; relative to separate molecules; from a machine-learned potential, ±0.6 kcal/mol)

From C=C1COC1=C.CC1(Br)C=NC1

| product | barrier (kcal/mol) |
|---|---|
| C[C@]1(Br)CN2CC3=C(C[C@@H]21)OC3 | 26 |


From CCS/C(F)=N/C#N

| product | barrier (kcal/mol) |
|---|---|
| C=C.N#CNC(F)=S | 49 |
| CCN(C#N)C(F)=S | 62 |
| CC/C(=N/C#N)SF | 74 |
| CCF.N#CN=C=S | 75 |
| C[C@H]1S[C@]1(F)N=C=N | 88 |